Calculated reactions, lowest barriers found (gas phase, electronic energies; relative to separate molecules; products apart, ions in contact; closed-shell steps only)

CCSC([SiH3])CC

| product | barrier (kcal/mol) | reaction energy (kcal/mol) |
|---|---|---|
| CCC[SiH2]SCC | 65.2 ± 0.5 | -24.5 ± 0.5 |
| C=C.CCC([SiH3])S | 68.0 ± 0.6 | 24.6 ± 0.5 |
| CCCSCC[SiH3] | 85.0 ± 0.5 | -0.5 ± 0.5 |

---

C/C(N)=C/CC#CN

| product | barrier (kcal/mol) | reaction energy (kcal/mol) |
|---|---|---|
| CC(=N)C1C/C1=C\N | 48.0 ± 0.6 | -3.4 ± 0.6 |
| CC(=N)[C@@H]1C[C@H]1[C]N | 48.1 ± 0.6 | 16.1 ± 0.6 |
| C/C(N)=C/C=C\[C]N | 56.4 ± 0.6 | 1.7 ± 0.6 |
| CC1=CCC([C]N)N1 | 58.3 ± 0.6 | 2.7 ± 0.6 |
| C[C@@H](N)[C@@H]1CC1=C=N | 58.3 ± 0.6 | 9.3 ± 0.6 |
| CC1=CCC=C(N)N1 | 78.2 ± 0.6 | -38.8 ± 0.6 |

---

C[C@@H]1NC[C@]1(Cl)[C@H]1CO1

| product | barrier (kcal/mol) | reaction energy (kcal/mol) |
|---|---|---|
| C[C@@H]1NC[C@]1(Cl)CC=O | 66.2 ± 2.1 | -22.2 ± 0.6 |

---

C=C1SSC23OP12=C3F.COC(=O)CCl

| product | barrier (kcal/mol) | reaction energy (kcal/mol) |
|---|---|---|
| C=C1SS[C@@]2(O/C(=C/Cl)OC)OP1[C@H]2F | 26.3 ± 1.1 | -17.5 ± 1.1 |
| CO/C(=C/Cl)OCC1SSC23OP12=C3F | 48.3 ± 1.1 | 14.0 ± 1.1 |

---

FC[CH+]CC(F)(F)F

| product | barrier (kcal/mol) | reaction energy (kcal/mol) |
|---|---|---|
| F[CH+]CCC(F)(F)F | 2.0 ± 0.6 | -14.0 ± 0.6 |
| FC(F)(F)CC1C[F+]1 | 11.4 ± 0.6 | 8.6 ± 0.6 |
| F.FC/C=C\[C+](F)F | 36.1 ± 0.6 | -8.3 ± 0.6 |

---

CC1=CC1SN.O=C1C2CN12

| product | barrier (kcal/mol) | reaction energy (kcal/mol) |
|---|---|---|
| C[C@@]12OC3=NC[C@@H]3[C@@H]1[C@H]2SN | 8.4 ± 0.8 | -59.2 ± 0.8 |
| C[C@@]1(C(=O)[C@@H]2C=N2)C[C@H]1SN | 31.1 ± 0.8 | -57.6 ± 0.8 |
| CC1=C[C@@]1(O[C@@H]1[C@H]2CN21)SN | 53.7 ± 0.8 | -10.6 ± 0.8 |